Computed activation energies (gas phase, no zero-point energy; relative to separate molecules; closed-shell steps only)

**CP(C)/C=C(/N)[O-]**
* CP(C)C#C[O-].N, barrier 225 ± 2 kJ/mol  (loss of ammonia)
* CP1[CH-]C(N)(O)C1, barrier 332 ± 2 kJ/mol
* CP(C)/C([O-])=C/N, barrier 379 ± 2 kJ/mol

* * *

**C=CNC(Br)(C=N)[SiH2]O**
* C=C/[NH+]=C(/C=N)[SiH2]O.[Br-], barrier 82 ± 3 kJ/mol  (dissociation)
* C=C/N=C(/[SiH2]O)C(N)Br, barrier 168 ± 3 kJ/mol
* C[C@H]1N[C@](Br)(C=N)[SiH2]O1, barrier 198 ± 3 kJ/mol
* N=CCN/C=C(\Br)[SiH2]O, barrier 225 ± 3 kJ/mol  ([3,3] sigmatropic shift)
* CC=N.N=C=C(Br)[SiH2]O, barrier 299 ± 3 kJ/mol
* C=C=N.N/C=C(\Br)[SiH2]O, barrier 323 ± 3 kJ/mol

* * *

**C=C1NC(C)N1.CC(=O)F**
* C=C(O)F.CC1=NC(C)N1, barrier 111 ± 3 kJ/mol

* * *

**C#C[C@H]1C(=O)NC(=O)[C@H]1c1ccc(C)cc1**
* C#C[C@H]1C(O)=NC(=O)[C@H]1c1ccc(C)cc1, barrier 230 ± 5 kJ/mol  ([1,3] hydrogen shift)

* * *

**C=C[C@]1(C#N)O[C@@H](C)C1(C)C**
* C=C(C)C(C)O/C(C#N)=C\C, barrier 186 ± 3 kJ/mol
* C=C(C)C(C)O/C(C#N)=C/C, barrier 209 ± 3 kJ/mol
* C=CC(=O)C#N.CC=C(C)C, barrier 254 ± 3 kJ/mol  (retro-[2+2] cycloaddition)
* C=C=C(C#N)C(C)(C)C(C)O, barrier 314 ± 3 kJ/mol
* C[C@@H]1C=C[C@@](O)(C#N)C1(C)C, barrier 407 ± 9 kJ/mol

* * *

**N#C[C@H]1C(=O)NC(=O)[C@H]1[N+](=O)[O-]**
* N#CC1C=[N+]([O-])OC(=O)NC1=O, barrier 245 ± 4 kJ/mol  ([1,3] shift of a group)
* N#C[C@H]1C(=O)NC(=O)[C@H]1ON=O, barrier 273 ± 4 kJ/mol  ([1,2] shift of a group)
* N#C/C=C/C(=O)NC(=O)ON=O, barrier 287 ± 4 kJ/mol

* * *

**CCC=C=N.CCOC1CN1**
* CCCC(=N)N1CC1OCC, barrier 280 ± 3 kJ/mol  (addition)
* CCCC(=N)[C@H]1N[C@H]1OCC, barrier 294 ± 3 kJ/mol  (addition)

* * *

**O=C[C@H]1C(=O)NC(=O)[C@@H]1[N+](=O)[O-]**
* O=C=NC(=O)C(C=O)/C=[N+](/[O-])O, barrier 237 ± 4 kJ/mol
* O=CC1C(=O)NC(=O)/C1=[N+](/[O-])O, barrier 242 ± 4 kJ/mol  ([1,3] hydrogen shift)
* O=C[C@H]1C(=O)NC(=O)[C@@H]1ON=O, barrier 279 ± 4 kJ/mol  ([1,2] shift of a group)